Isomers, calculated energies in kcal/mol (gas phase, no zero-point energy; best shapes found)

| isomer | energy |
|---|---|
| N#C[SiH](O)F | 0.0 |
| [NH+]#C[SiH]([O-])F | 49.3 ± 0.4 |
| O[SiH]1N=C1F | 76.4 ± 0.4 |

| isomer | energy |
|---|---|
| C=C(C(=O)P)C1CC1=O | 0.0 |
| C=C1O[C@H]1[C@H]1CPC1=O | 2.5 ± 0.6 |
| C#CC(O)C(=C)C(=O)P | 6.7 ± 0.6 |
| C=C1OC1C(=C)C(=O)P | 8.6 ± 0.6 |
| C=C1OC1C(=C)C(O)=P | 12.9 ± 0.6 |
| C=C1O[C@H]1C(=C)[C@H]1OP1 | 15.6 ± 0.6 |

| isomer | energy |
|---|---|
| C=CC(=C=O)CC(=C)Cl | 0.0 |
| C=CC#COCC(=C)Cl | 42.0 ± 0.7 |
| C=C(Cl)C1OC1=C=CC | 45.2 ± 0.7 |

| isomer | energy |
|---|---|
| CCSSC=N | 0.0 |
| C[C@H]1SS[C@@H]1N | 2.1 ± 0.5 |
| CC(C=[NH2+])S[S-] | 10.4 ± 0.5 |

| isomer | energy |
|---|---|
| C=C(P)C(=C)OC(=O)Cl | 0.0 |
| O=C(Cl)OC1=C(P)CC1 | 5.5 ± 0.6 |
| CCC(=C=P)OC(=O)Cl | 8.5 ± 0.6 |

| isomer | energy |
|---|---|
| CCC[C@H]1[C]N[C@H]2SC[C@H]21 | 0.0 |
| CCCC#C/N=C/CCS | 1.5 ± 0.7 |
| CCCC#CNC1CCS1 | 2.8 ± 0.7 |
| C1C[C-]2C(C1)NC1CC[S+]21 | 13.8 ± 0.7 |

| isomer | energy |
|---|---|
| c1ccc(Cc2ccncn2)cc1 | 0.0 |
| C1=C/C(=C\c2ccccc2)N=CN1 | 16.4 ± 0.9 |
| C1=CC2C(=CC1)Cc1ncncc12 | 19.3 ± 0.9 |

| isomer | energy |
|---|---|
| C=C/N=C/OC(C)=O | 0.0 |
| CC(=O)C/C=N\C=O | 0.3 ± 0.6 |
| [C-]#[N+]C(C)OC(C)=O | 1.8 ± 0.6 |
| CC(=O)OC1CC=N1 | 9.3 ± 0.6 |
| C=C(O)OC1CC=N1 | 34.4 ± 0.6 |
| C[C@]1(O)O[C@H]2C=CN21 | 41.6 ± 0.6 |

| isomer | energy |
|---|---|
| CC(=N)/C(Cl)=C/Cl | 0.0 |
| CC1=C(Cl)C(Cl)N1 | 17.0 ± 0.5 |
| CC1(Cl)NC=C1Cl | 18.3 ± 0.5 |
| C[C@]12N[C@H]1C2(Cl)Cl | 48.7 ± 0.5 |
| CC1=[NH+][C-](Cl)C1Cl | 50.3 ± 0.5 |

| isomer | energy |
|---|---|
| C/C=C/c1ccnc(OC(F)(F)F)n1 | 0.0 |
| C=C(C)c1ccnc(OC(F)(F)F)n1 | 1.0 ± 1.0 |
| C=CCc1ccnc(OC(F)(F)F)n1 | 5.9 ± 1.0 |
| FC(F)(F)Oc1nccc(C2CC2)n1 | 7.6 ± 1.0 |